Calculated reactions, lowest barriers found (gas phase, no zero-point energy; relative to separate molecules; products apart, ions in contact; closed-shell steps only)

C=CC(CC)(CN)N(C)N

| product | barrier (kcal/mol) | reaction energy (kcal/mol) | kind |
|---|---|---|---|
| C=C/C(CC)=N/C.NCN | 83.4 ± 2.1 | -10.2 ± 0.7 |  |
| C=CC(CC)N(C)N.C=N | 103.2 ± 0.7 | +22.8 ± 0.7 |  |

---

C=C[C@@]1(C)C[C@@H]1SC

| product | barrier (kcal/mol) | reaction energy (kcal/mol) | kind |
|---|---|---|---|
| C/C=C(C)\C=C\SC | 54.5 ± 2.1 | -11.5 ± 0.6 |  |
| C=C(SC)/C(C)=C\C | 64.5 ± 2.1 | -10.4 ± 0.6 |  |

---

Cn1nc(Br)c(=S)s1.O=C1CC=C=N1

| product | barrier (kcal/mol) | reaction energy (kcal/mol) | kind |
|---|---|---|---|
| C[n+]1nc(Br)c(S)s1.[O-]C1=CC=C=N1 | 20.8 ± 2.3 | +4.6 ± 2.2 | hydrogen transfer between molecules |

---

CC(C)NCOC(=S)S

| product | barrier (kcal/mol) | reaction energy (kcal/mol) | kind |
|---|---|---|---|
| CC(C)NCSC(=O)S | 19.2 ± 0.6 | -11.1 ± 0.6 | [1,3] shift of a group |
| CC(C)NCO.S=C=S | 39.2 ± 0.6 | -0.3 ± 0.6 |  |
| CC(C)NCS.O=C=S | 39.5 ± 0.6 | -12.9 ± 0.6 |  |
| C=N.CC(C)SC(=O)S | 73.3 ± 0.6 | +8.0 ± 0.7 |  |

---

BOC1CCN1

| product | barrier (kcal/mol) | reaction energy (kcal/mol) | kind |
|---|---|---|---|
| [BH2-]1OC2CC[NH+]12 | 12.2 ± 0.4 | +4.0 ± 0.4 | ring closure (ring of 4) |
| [BH2-]1CC[NH+]=CO1 | 48.3 ± 0.4 | -13.4 ± 0.4 | [1,3] shift of a group |
| BO.C1=NCC1 | 48.3 ± 0.4 | +15.1 ± 0.4 |  |

---

CC(=O)C(C)N1CO1

| product | barrier (kcal/mol) | reaction energy (kcal/mol) | kind |
|---|---|---|---|
| C/C=N/COC(C)=O | 32.6 ± 0.6 | -56.4 ± 0.6 |  |
| CC(=O)C(C)NC=O | 36.9 ± 2.1 | -69.0 ± 0.6 |  |
| CC(=O)/C(C)=N/CO | 48.0 ± 0.6 | -46.7 ± 0.6 |  |
| CC(=O)/C(C)=N\CO | 51.6 ± 0.6 | -43.3 ± 0.6 |  |

---

C=C1CC2ON12.FC1NOC1=S

| product | barrier (kcal/mol) | reaction energy (kcal/mol) | kind |
|---|---|---|---|
| C[C@@]1(SC2=C(F)NO2)C[C@@H]2ON21 | 39.6 ± 0.9 | -7.1 ± 0.8 | addition |
| FC1=C(SC[C@@H]2C[C@H]3ON23)ON1 | 40.5 ± 0.8 | -5.0 ± 0.8 | addition |

---

C/C(N)=C(/C)P.O[C@@H]1N[C@@H]1CCl

| product | barrier (kcal/mol) | reaction energy (kcal/mol) | kind |
|---|---|---|---|
| C[C@H](P)[C@](C)(N)O[C@@H]1N[C@@H]1CCl | 29.9 ± 0.8 | -15.3 ± 0.8 | addition |
| C[C@@H](P)[C@@](C)(N)O[C@@H]1N[C@@H]1CCl | 30.6 ± 0.9 | -12.5 ± 0.8 | addition |